Easiest reactions found, calculated (gas phase, no zero-point energy; reactants and products apart; closed-shell steps only)

product, barrier, reaction energy (kJ/mol)

C=C(C)CC(=O)C(=O)CC(F)(F)F
C=C1CC(=O)C(O)(CC(F)(F)F)C1	178 ± 4	-37 ± 4
C=C(C)CC1(O)O/C1=C/C(F)(F)F	216 ± 4	139 ± 4
CC1=CC(=O)C(O)(CC(F)(F)F)C1	238 ± 4	-76 ± 4
C=C(C)/C=C1/OC1(O)CC(F)(F)F	255 ± 4	126 ± 4
C=C1COC(CC(F)(F)F)C(=O)C1	266 ± 4	5 ± 4
CC1=CC(C(=O)CC(F)(F)F)OC1	286 ± 4	1 ± 4
C=C(C)CC(=O)C(=O)C=C(F)F.F	293 ± 4	113 ± 4  (loss of hydrogen fluoride)
C=C(C)/C=C(\O)C(=O)CC(F)(F)F	302 ± 4	-8 ± 4  ([1,3] hydrogen shift)
C=C(C)C(C=O)C(=O)CC(F)(F)F	318 ± 9	11 ± 4


N=C=CC[O+](F)[BH2-]/C(Cl)=C/CBr
N=C=CC[OH+][BH-](F)/C(Cl)=C/CBr	53 ± 4	-542 ± 4


COC(=O)SN.FC1NOC1=S
COC(O)(SN)SC1=C(F)NO1	210 ± 4	115 ± 4  (addition)


C=C(C)CC(=O)C(=O)C[Si](C)(C)C
C=C1CC(=O)C(O)(C[Si](C)(C)C)C1	190 ± 4	-5 ± 4
C=C1COC(C[Si](C)(C)C)C(=O)C1	284 ± 4	30 ± 4


C=C=NC(C)Br.CC(C)(O)SS
C/C(=N/C(C)Br)SSC(C)(C)O	121 ± 4	-146 ± 4  (addition)
CC(Br)/N=C/CSSC(C)(C)O	134 ± 9	-132 ± 4  (addition)
C/C(=N/C(C)Br)OC(C)(C)SS	148 ± 4	-109 ± 4  (addition)


C/N=C(/C)C(=O)CCO
C=N/C(C)=C(\O)CCO	168 ± 3	10 ± 3  ([1,5] hydrogen shift)
C=C(O)/C(C)=N\C.C=O	173 ± 3	126 ± 3  (loss of formaldehyde)
CNC1(C)OCCC1=O	222 ± 3	-36 ± 3
C/N=C(C)\C(O)=C\CO	232 ± 3	33 ± 3
C/N=C(/C)C1(O)CCO1	236 ± 3	62 ± 3


CC1(CS)SP1CS
CC1(CS)S[PH]12CS2	131 ± 3	91 ± 2
CC(CS)=P(=S)CS	173 ± 9	36 ± 2  (ring opening)
CC1(S)CSP1CS	197 ± 2	10 ± 2
C=C(CS)P(S)CS	242 ± 2	40 ± 2
C=C(C)SP(S)CS	244 ± 3	-18 ± 2
CC(S)(CS)/P=C/S	255 ± 2	95 ± 2
C=S.CC1SP1CS	354 ± 2	118 ± 2


C/C(=C/NCCN)CN
CC(/C=N/CCN)CN	287 ± 3	-17 ± 3  ([1,3] hydrogen shift)
C=CN/C=C(/C)CN.N	301 ± 3	31 ± 3  (loss of ammonia)
CC1(CNCCN)CN1	349 ± 3	48 ± 3
C=C.CC(N)(C=N)CN	407 ± 9	53 ± 3  (loss of ethylene)
C=N.CN/C=C(/C)CN	444 ± 3	92 ± 3


C=CCC(C)(C)C1(C)SS1
C=CCC(C)(C)C(C)=S=S	141 ± 9	24 ± 3  (ring opening)
C=C(C)C1(C)SS1.C=CC	260 ± 3	98 ± 3  (loss of propene)


COCCC(=O)C(=O)CN
COC/C=C1/OC1(O)CN	244 ± 3	148 ± 3
COC/C=C(\O)C(=O)CN	302 ± 3	15 ± 3  ([1,3] hydrogen shift)
COCCC(=O)/C(O)=C\N	309 ± 3	6 ± 3  ([1,3] hydrogen shift)


COC1=CC1N=N
COC1=CC1.N#N	57 ± 2	-205 ± 2  (loss of nitrogen)
COC1C=C1.N#N	84 ± 2	-208 ± 2  (loss of nitrogen)
CO[C]/C=C/N=N	124 ± 2	31 ± 2  (ring opening)
COc1ccn[nH]1	138 ± 2	-322 ± 2  ([1,3] shift of a group)
COc1cn[nH]c1	141 ± 9	-303 ± 2  ([1,3] shift of a group)
COC1=CC/1=N/N	292 ± 2	-6 ± 2  ([1,3] hydrogen shift)


CCN1NP1
CC/N=[NH+]\[PH-]	153 ± 9	6 ± 1  (ring opening)
CCN=[PH]=N	162 ± 8	-89 ± 1  (ring opening)
CC[NH+]1N[P-]1	237 ± 2	107 ± 2  ([1,2] hydrogen shift)